Hydrogen transfer between molecules: 6 computed examples (gas phase, no zero-point energy; relative to separate molecules; products in contact; machine-learned potential, ±2 kcal/mol)

(reaction energy, barrier; kcal/mol)
CP(C)C(S)Cl.NC1=C=NN=C1 → CP(C)C([S-])Cl.Nc1c#[n+][nH]c1: -11, 9
CC(N)Cl.O=[O+][O-] → CC(=[NH2+])Cl.[O-]OO: +10, 20
SC1=CNO1.SC=C=C=CS → SCC#CC=[SH+].[S-]C1=CNO1: +15, 29
C/C=N/C(=O)F.OC1=CC=C=N1 → C=C/N=C(\[O-])F.OC1=[N+]=C=CC1: +7, 35
C/C(F)=C/SS.C/C(O)=C(/P)Br → C/C(O)=C(/[PH-])Br.CC(F)/C=[S+]/S: +37, 39
O=C1C=NC1F.O=C1N=CC=N1 → OC1=[N+]=CC=N1.[O-]C1=C(F)N=C1: +28, 49